Isomers, calculated energies in kJ/mol (gas phase, electronic energies; best shapes found; from a machine-learned potential)

| isomer | energy |
|---|---|
| CSc1nc[c-][nH+]c1Cl | 0 |
| C#C/N=C(/SC)C(=N)Cl | 39 ± 3 |
| CSC1=C(Cl)NC=C=N1 | 79 ± 3 |
| C/[S+]=C1\N=C=C[N-]C1Cl | 114 ± 3 |
| CSC1=N[C]CN=C1Cl | 129 ± 9 |

---

| isomer | energy |
|---|---|
| C#C/C(=N\C(=C)C)SCC | 0 |
| C#CC1(SCC)CC(C)=N1 | 27 ± 3 |
| C#CC1(SCC)CC(=C)N1 | 54 ± 3 |
| C=C1CC2(SCC)C(=C)N12 | 84 ± 3 |

---

| isomer | energy |
|---|---|
| C[C@H]1CS[C@@H]2CCC(F)=C12 | 0 |
| C=CC1=C(F)CCC1SC | 55 ± 3 |
| C/C=C1\C(F)=CCC1SC | 62 ± 3 |
| C=C[C@@]12[C@H](SC)C[C@@H]1[C@@H]2F | 205 ± 3 |

---

| isomer | energy |
|---|---|
| CC(C)(C)C1C=CC(=N)O1 | 0 |
| CC(C)(C)/C=C/CN=C=O | 8 ± 3 |
| CC1(C)CCCC1OC#N | 36 ± 3 |
| C=CC(OC#N)C(C)(C)C | 107 ± 3 |

---

| isomer | energy |
|---|---|
| CCSCC(O)Cl | 0 |
| CCSC(Cl)CO | 18 ± 2 |
| CCOC(Cl)CS | 31 ± 2 |

---

| isomer | energy |
|---|---|
| C=C[C@H]1[C@@H](C)SBN1C | 0 |
| CC1C=CCN(C)BS1 | 21 ± 3 |
| C=NBSC(C)/C=C/C | 90 ± 3 |

---

| isomer | energy |
|---|---|
| CC(=S)C(C)(C)C(C)C=O | 0 |
| CCC(C)(CC=O)C(C)=S | 4 ± 3 |
| CC(=S)[C@]1(C)C[C@H](O)[C@H]1C | 37 ± 3 |

---

| isomer | energy |
|---|---|
| C=CCC(=O)S | 0 |
| C=CCC(O)=S | 9 ± 2 |
| C=C/C=C(/O)S | 53 ± 2 |
| C=C/C=C(\O)S | 60 ± 2 |
| O[C@]12CC[C@H]1S2 | 86 ± 2 |
| OC1(S)C=CC1 | 105 ± 2 |

---

| isomer | energy |
|---|---|
| CC(C)C(C)(C=O)C=S | 0 |
| C[C@@H](CC=S)[C@H](C)C=O | 1 ± 3 |
| C[C@H]1C[C@H](S)[C@@]1(C)C=O | 5 ± 3 |
| C/C(=C\O)C(C)CC=S | 29 ± 3 |
| C=CCC(S)/C(C)=C\O | 32 ± 3 |

---

| isomer | energy |
|---|---|
| CCCOC(=S)SCl | 0 |
| CCCOC1(Cl)SS1 | 56 ± 2 |
| CCCOC(Cl)=S=S | 71 ± 2 |